Computed reactant, transition state and product (gas phase, electronic energies; ±0.6 kcal/mol)

CC(=O)OC1=CNC1 → C=C(C=N)OC(C)=O (ring opening)

Start (Å)
C -1.5 1.2 2.2
C -0.4 0.8 1.3
O 0.8 1.0 1.6
O -0.8 0.1 0.2
C 0.2 -0.3 -0.6
C 1.5 -0.4 -0.7
N 1.5 -1.3 -1.9
C 0.0 -1.2 -1.9
H -2.1 0.3 2.5
H -1.2 1.7 3.0
H -2.2 1.8 1.6
H 2.4 -0.0 -0.2
H 1.9 -0.9 -2.7
H -0.5 -2.1 -1.7
H -0.4 -0.7 -2.7

Saddle point (Å), 30.4 kcal/mol above the start
C -1.5 0.9 2.3
C -0.3 0.7 1.3
O 0.8 1.0 1.5
O -0.8 0.1 0.2
C 0.1 -0.2 -0.8
C 1.5 -0.2 -0.9
N 1.7 -1.3 -1.7
C -0.3 -1.0 -1.9
H -1.9 -0.0 2.6
H -1.1 1.4 3.2
H -2.2 1.5 1.9
H 2.2 0.5 -0.5
H 2.4 -1.0 -2.4
H -1.1 -1.7 -1.8
H -0.1 -0.6 -2.9

Product (Å), -19.3 kcal/mol from the start
C -1.2 0.9 2.3
C -0.3 0.2 1.3
O 0.8 -0.2 1.5
O -0.9 0.1 0.1
C -0.1 -0.5 -0.9
C 1.2 0.2 -1.3
N 2.0 -0.3 -2.1
C -0.6 -1.5 -1.6
H -2.1 0.4 2.3
H -0.7 1.0 3.2
H -1.4 1.9 1.9
H 1.4 1.2 -0.7
H 2.8 0.3 -2.2
H -1.5 -1.9 -1.3
H -0.0 -1.9 -2.4

Changing bonds at start, saddle and product (Å; atoms numbered as listed): N7-C8 1.51, 2.03, 2.89


CC[C@]12CC[C@H](N1)S2 → CCC1=[NH+]C([S-])CC1 (ring opening)

Start (Å)
C -1.3 2.1 -0.4
C 0.1 1.6 -0.3
C 0.2 0.1 -0.2
C -0.4 -0.6 1.1
C 0.2 -2.0 0.8
C 0.9 -1.8 -0.5
N 1.6 -0.5 -0.2
S -0.4 -1.0 -1.6
H -1.8 1.6 -1.3
H -1.9 1.8 0.4
H -1.4 3.2 -0.6
H 0.7 1.9 -1.1
H 0.6 2.1 0.6
H 0.1 -0.2 2.0
H -1.4 -0.5 1.1
H -0.6 -2.8 0.7
H 0.9 -2.3 1.6
H 1.5 -2.6 -0.9
H 2.0 -0.2 -1.1

Saddle point (Å), 16.1 kcal/mol above the start
C -1.2 2.1 -0.3
C 0.2 1.7 -0.1
C 0.4 0.2 0.0
C -0.4 -0.6 1.0
C 0.1 -2.0 0.7
C 0.8 -1.8 -0.6
N 1.4 -0.5 -0.4
S -0.5 -1.4 -1.9
H -1.7 1.6 -1.2
H -1.8 1.9 0.6
H -1.3 3.2 -0.5
H 0.8 2.0 -1.0
H 0.6 2.1 0.8
H -0.1 -0.3 2.0
H -1.5 -0.5 0.9
H -0.7 -2.8 0.6
H 0.9 -2.3 1.5
H 1.5 -2.6 -0.9
H 1.9 -0.1 -1.2

Product (Å), +3.2 kcal/mol from the start
C -1.0 2.3 -0.2
C 0.4 1.7 0.1
C 0.4 0.3 0.1
C -0.4 -0.6 1.0
C 0.1 -2.0 0.6
C 0.6 -1.9 -0.8
N 1.0 -0.5 -0.8
S -0.6 -2.0 -2.1
H -1.3 1.8 -1.2
H -1.7 2.0 0.6
H -1.0 3.3 -0.3
H 1.1 2.1 -0.6
H 0.7 2.1 1.1
H -0.3 -0.4 2.1
H -1.4 -0.5 0.7
H -0.7 -2.8 0.7
H 0.9 -2.4 1.3
H 1.5 -2.5 -1.0
H 1.5 -0.1 -1.6

Changing bonds at start, saddle and product (Å; atoms numbered as listed): C3-S8 1.88, 2.60, 3.34